Calculated reaction path (gas phase, no zero-point energy; ±2 kJ/mol)

CC(C)(F)OC1=CC1 → C=C(C)F.O=C1CC1

17
reactant, positions in Å
C 1.940 -1.379 -0.036
C 0.976 -0.236 -0.211
C 0.551 0.012 -1.638
F 1.571 0.915 0.267
O -0.132 -0.534 0.622
C -1.037 0.436 0.776
C -1.453 1.649 0.638
C -2.360 0.659 1.386
H 1.472 -2.307 -0.354
H 2.832 -1.201 -0.631
H 2.212 -1.456 1.012
H 1.424 0.257 -2.236
H -0.157 0.835 -1.683
H 0.083 -0.886 -2.037
H -1.336 2.664 0.312
H -3.252 0.279 0.896
H -2.440 0.730 2.468

17
transition state, 209 kJ/mol above the reactant
C 1.641 -1.605 -0.150
C 1.386 -0.173 -0.438
C 0.473 0.342 -1.365
F 2.403 0.622 -0.116
O 0.413 0.060 1.413
C -0.676 0.614 1.199
C -1.299 1.535 0.425
C -2.150 0.399 1.016
H 0.724 -2.176 -0.257
H 2.379 -1.977 -0.865
H 2.024 -1.723 0.858
H 0.830 1.192 -1.932
H -0.460 0.910 -0.660
H -0.069 -0.404 -1.933
H -1.406 2.565 0.132
H -2.554 -0.352 0.342
H -2.768 0.609 1.881

17
product, -10 kJ/mol relative to the reactant
C 1.991 -1.229 -0.322
C 1.179 -0.343 -1.189
C 0.060 -0.614 -1.848
F 1.695 0.906 -1.272
O -0.264 -0.716 2.002
C -0.808 0.219 1.485
C -0.718 1.612 1.044
C -2.022 0.754 0.867
H 1.555 -2.223 -0.291
H 3.009 -1.293 -0.706
H 2.025 -0.832 0.691
H -0.423 0.142 -2.450
H -0.142 1.836 0.158
H -0.366 -1.600 -1.787
H -0.745 2.390 1.795
H -2.274 0.436 -0.134
H -2.860 0.995 1.507

Changing bonds at start, saddle and product (Å; atoms numbered as listed): C2–O5 1.42, 2.10, 3.52; C3–H13 1.09, 1.30, 3.17; C7–H13 2.78, 1.51, 1.08


CC1CNCC=C=N1 → C/C=C\NCCC#N

18
reactant, positions in Å
C -1.081 -1.108 -1.837
C -1.104 -0.528 -0.436
C 0.160 -0.929 0.373
N 1.356 -0.116 0.121
C 1.537 1.030 1.015
C 0.244 1.803 1.293
C -0.658 1.540 0.377
N -1.156 0.960 -0.586
H -1.094 -2.197 -1.798
H -1.940 -0.762 -2.406
H -0.180 -0.794 -2.366
H -2.001 -0.869 0.086
H -0.049 -0.879 1.441
H 0.383 -1.972 0.142
H 1.377 0.193 -0.840
H 2.332 1.651 0.604
H 1.886 0.658 1.981
H 0.032 2.274 2.239

18
transition state, 148 kJ/mol above the reactant
C -0.861 -0.865 -1.924
C -1.042 -1.018 -0.454
C -0.013 -0.941 0.544
N 1.276 -0.397 0.147
C 1.563 0.825 0.922
C 0.272 1.508 1.319
C -0.691 1.651 0.345
N -1.446 1.397 -0.526
H -0.509 -1.813 -2.345
H -1.805 -0.611 -2.399
H -0.147 -0.089 -2.187
H -1.955 -1.508 -0.135
H -0.378 -0.161 1.333
H 0.050 -1.853 1.146
H 1.263 -0.169 -0.834
H 2.227 1.460 0.333
H 2.095 0.561 1.837
H 0.147 1.977 2.282

18
product, -139 kJ/mol relative to the reactant
C -1.097 -1.378 -1.824
C -0.769 -1.789 -0.423
C 0.189 -1.255 0.344
N 1.110 -0.271 -0.028
C 1.376 0.754 0.957
C 0.164 1.647 1.272
C -0.311 2.309 0.058
N -0.649 2.784 -0.941
H -0.717 -2.098 -2.552
H -2.175 -1.315 -1.965
H -0.682 -0.402 -2.078
H -1.331 -2.608 0.004
H -0.650 1.042 1.669
H 0.342 -1.627 1.350
H 0.932 0.116 -0.944
H 2.201 1.370 0.605
H 1.692 0.272 1.881
H 0.422 2.403 2.014

Changing bonds at start, saddle and product (Å; atoms numbered as listed): C2–N8 1.50, 2.45, 4.60; C3–H13 1.09, 1.17, 2.78; C6–H13 2.70, 1.79, 1.09